Isomers, calculated energies in kcal/mol (gas phase, electronic energies; best shapes found; machine-learned potential, ±0.5 kcal/mol)

isomer,energy
CN1COCNS1,0.0
CNCO/C=N/S,0.8
C=NSOCNC,11.1
CNCOCN=S,24.2